Computed reactions, easiest found (gas phase, no zero-point energy; relative to separate molecules; products apart, ions in contact; closed-shell steps only)

OC/C(F)=N/S

| product | barrier (kcal/mol) | reaction energy (kcal/mol) |
|---|---|---|
| F.OCC#[N+][S-] | 44.6 ± 0.4 | +22.7 ± 0.4 |
| OC/C(F)=[NH+]/[S-] | 54.0 ± 0.5 | +14.9 ± 0.4 |

CSC1=C(C)C(=N)O1

| product | barrier (kcal/mol) | reaction energy (kcal/mol) |
|---|---|---|
| CSC(=O)C(C)=C=N | 7.4 ± 0.6 | -20.9 ± 0.6 |
| CC#CSC.N=C=O | 37.0 ± 0.6 | -0.7 ± 0.6 |
| C=C([C]SC)C(N)=O | 70.7 ± 0.6 | +8.7 ± 0.6 |

CC1=COC(N)(Cl)S1

| product | barrier (kcal/mol) | reaction energy (kcal/mol) |
|---|---|---|
| Cc1coc(=N)s1.Cl | 13.4 ± 0.6 | +3.8 ± 0.6 |
| C/C(=C/O)SC(=N)Cl | 33.2 ± 0.6 | +5.0 ± 0.6 |
| C/C(=C/Cl)SC(N)=O | 37.3 ± 0.6 | -13.7 ± 0.6 |

CC(C)(O)CF.O=c1onc(O)s1

| product | barrier (kcal/mol) | reaction energy (kcal/mol) |
|---|---|---|
| CC(C)(CF)OC(=O)O/N=C(/O)S | 40.9 ± 0.9 | -4.0 ± 0.9 |
| CC(C)(CF)OC1(O)ON=C(O)S1 | 43.7 ± 0.9 | +7.7 ± 0.9 |
| CC(C)(CF)Oc1noc(=O)s1.O | 67.5 ± 0.9 | -0.6 ± 0.9 |
| C[C@](O)(CF)C[C@]1(O)ON=C(O)S1 | 86.2 ± 0.9 | +3.5 ± 0.9 |
| CC(C)(O)[C@H](F)[C@]1(O)ON=C(O)S1 | 87.8 ± 0.9 | +2.8 ± 0.9 |
| CC(C)(CF)OS/C(O)=N\OC=O | 90.5 ± 2.2 | +22.7 ± 0.9 |

CCSOC1CCC1

| product | barrier (kcal/mol) | reaction energy (kcal/mol) |
|---|---|---|
| CC=S.OC1CCC1 | 57.4 ± 0.6 | +6.8 ± 0.6 |
| C1=CCC1.CCSO | 70.5 ± 0.6 | +23.1 ± 0.6 |
| CC.[S-][O+]=C1CCC1 | 74.0 ± 2.1 | +38.6 ± 0.6 |

CN(N)C(=O)OCO

| product | barrier (kcal/mol) | reaction energy (kcal/mol) |
|---|---|---|
| C=O.CN(N)C(=O)O | 21.7 ± 0.6 | +17.1 ± 0.6 |
| CN1NC1(O)OCO | 74.2 ± 0.6 | +37.6 ± 0.6 |

CNC(O)(OC)/C(C)=C(\S)Cl

| product | barrier (kcal/mol) | reaction energy (kcal/mol) |
|---|---|---|
| CN/C(OC)=C(/C)C(=S)Cl.O | 28.1 ± 0.8 | +1.4 ± 0.8 |
| CN.COC(=O)/C(C)=C(\S)Cl | 33.2 ± 0.8 | -3.9 ± 0.8 |
| CNC(O)(OC)C(C)=C=S.Cl | 51.3 ± 0.8 | +16.7 ± 0.8 |

C=COC(C)(O)C(C)C

| product | barrier (kcal/mol) | reaction energy (kcal/mol) |
|---|---|---|
| CC(=O)C(C)C.CC=O | 31.9 ± 0.4 | -0.2 ± 0.4 |
| C=CO.CC(=O)C(C)C | 43.9 ± 0.4 | +9.1 ± 0.4 |
| C=C(O)C(C)C.C=CO | 58.7 ± 0.4 | +20.2 ± 0.4 |
| C=COC(=C)C(C)C.O | 68.4 ± 0.4 | +19.8 ± 0.4 |
| C#C.CC(C)C(C)(O)O | 82.8 ± 0.4 | +31.2 ± 0.4 |
| C[C@H]1C[C@@H](C)O[C@]1(C)O | 93.8 ± 0.4 | -20.2 ± 0.4 |

C[C@]1(O)C[C@H]1C(=S)Cl

| product | barrier (kcal/mol) | reaction energy (kcal/mol) |
|---|---|---|
| CC(=O)C/C=C(\S)Cl | 5.7 ± 0.6 | -11.3 ± 0.6 |
| CC(=O)C/C=C(/S)Cl | 31.8 ± 0.6 | -11.2 ± 0.6 |
| C=C(O)C/C=C(/S)Cl | 39.0 ± 0.6 | +1.1 ± 0.6 |
| CC1(O)CC1=C=S.Cl | 48.1 ± 0.6 | +32.6 ± 0.6 |

CC1=N[C@H]([C@](C)(O)Cl)C1

| product | barrier (kcal/mol) | reaction energy (kcal/mol) |
|---|---|---|
| CC(=O)C1CC(C)=N1.Cl | 32.6 ± 0.6 | +11.6 ± 0.6 |
| C=C(C)/N=C/C(C)(O)Cl | 37.1 ± 0.6 | -1.7 ± 0.6 |
| CC1=N/C(=C(\C)O)C1.Cl | 45.1 ± 0.6 | +22.1 ± 0.6 |
| CC(=O)Cl.CC1CC=N1 | 58.4 ± 0.6 | +17.0 ± 0.6 |
| CC#[N+]C(C)C(C)=O.[Cl-] | 77.5 ± 0.6 | +34.0 ± 0.6 |
| C=C(Cl)C1CC(C)=N1.O | 79.3 ± 0.6 | +20.9 ± 0.6 |

NNC1(F)COC1=O

| product | barrier (kcal/mol) | reaction energy (kcal/mol) |
|---|---|---|
| NNC1(C(=O)F)CO1 | 42.7 ± 0.6 | +10.6 ± 0.6 |
| C=C(F)NN.O=C=O | 47.8 ± 0.6 | -17.7 ± 0.6 |
| F.N/N=C1/COC1=O | 50.2 ± 0.6 | +5.5 ± 0.6 |
| F.N/N=C1\COC1=O | 52.0 ± 0.6 | +7.8 ± 0.6 |
| N/N=C(\F)CO.[C-]#[O+] | 55.4 ± 0.6 | +1.3 ± 0.6 |
| O=C1NNC1(F)CO | 57.4 ± 0.6 | +4.0 ± 0.6 |
| COC(=O)/C(F)=N/N | 65.8 ± 2.1 | -8.8 ± 0.6 |
| N=C(F)COC(N)=O | 67.5 ± 0.6 | -46.3 ± 0.6 |
| NN1[C@@]2(F)CO[C@@]12O | 67.6 ± 0.6 | +45.2 ± 0.6 |
| N=N.OC1=C(F)CO1 | 75.3 ± 0.6 | +63.0 ± 0.6 |

N#CN1CC=C1O

| product | barrier (kcal/mol) | reaction energy (kcal/mol) |
|---|---|---|
| C=C/C(O)=N/C#N | 23.1 ± 0.5 | -31.5 ± 0.5 |
| N=C=NCC=C=O | 36.1 ± 0.5 | -13.6 ± 0.5 |
| N#CNCC=C=O | 61.0 ± 0.5 | -17.3 ± 0.5 |